Calculated start, saddle point and product (gas phase, electronic energies; ±1.3 kcal/mol)

CC1=C(OCl)C(F)C1 → C[C@]1(Cl)C[C@@H](F)C1=O ([1,3] shift of a group)

Start (Å)
C 0.093 -1.916 0.674
C 0.087 -0.508 0.215
C -0.411 0.149 -0.841
O -1.007 -0.310 -1.977
Cl -2.454 0.547 -2.290
C 0.001 1.514 -0.385
F 0.876 2.186 -1.211
C 0.673 0.768 0.803
H -0.230 -1.980 1.713
H -0.568 -2.525 0.061
H 1.099 -2.335 0.619
H -0.799 2.201 -0.119
H 0.320 1.041 1.797
H 1.758 0.844 0.756

Saddle point (Å), 18.2 kcal/mol above the start
C -0.362 -1.612 0.854
C -0.074 -0.274 0.313
C -0.792 0.645 -0.545
O -1.779 0.572 -1.250
Cl -0.492 -1.909 -2.626
C 0.220 1.767 -0.224
F 0.852 2.322 -1.306
C 1.041 0.710 0.553
H -0.405 -1.583 1.945
H -1.306 -1.989 0.469
H 0.430 -2.314 0.583
H -0.189 2.567 0.391
H 1.267 0.944 1.594
H 1.968 0.455 0.036

Product (Å), -53.2 kcal/mol from the start
C -0.583 -1.234 1.013
C 0.040 -0.647 -0.237
C -0.781 0.514 -0.837
O -1.667 0.587 -1.630
Cl 0.427 -1.927 -1.397
C 0.150 1.536 -0.160
F 0.542 2.594 -0.926
C 1.163 0.389 0.020
H -0.840 -0.441 1.716
H -1.485 -1.786 0.762
H 0.123 -1.909 1.494
H -0.258 1.911 0.778
H 1.663 0.319 0.981
H 1.884 0.396 -0.793

Bond lengths, start to saddle to product (Å; atoms in order): O4-Cl5 1.71, 3.12, 3.28; C2-Cl5 3.72, 3.39, 1.77